Easiest reactions found, calculated (gas phase, no zero-point energy; relative to the pair in contact; products in contact; machine-learned potential, ±0.02 eV)

**C=C(C)CF.C[O-]**

| product | barrier (eV) | reaction energy (eV) |
|---|---|---|
| CO.[CH2-]/C(C)=C\F | 0.37 | +0.31 |
| C=C([CH2-])CF.CO | 0.39 | +0.28 |
| C=C(C)COC.[F-] | 0.59 | -0.77 |
| C=C(CF)OC.[CH3-] | 2.24 | +1.79 |

**COCCF.C[O-]**

| product | barrier (eV) | reaction energy (eV) |
|---|---|---|
| COCCOC.[F-] | 0.59 | -0.81 |
| C=C.C=O.CO.[F-] | 2.10 | -1.10 |
| COC.[O-]CCF | 2.61 | -0.28 |

**C[O-].FCc1cccs1**

| product | barrier (eV) | reaction energy (eV) |
|---|---|---|
| CO.FCc1cc[c-]s1 | 0.28 | +0.11 |
| CO.FCc1[c-]ccs1 | 0.33 | +0.26 |
| CO.FCc1c[c-]cs1 | 0.41 | +0.34 |
| CO.F[CH-]c1cccs1 | 0.49 | +0.34 |
| COCc1cccs1.[F-] | 0.65 | -0.86 |
| COC1C=CS[C-]1CF | 0.76 | +0.65 |

**C[O-].FCCl**

| product | barrier (eV) | reaction energy (eV) |
|---|---|---|
| CO.F[CH-]Cl | 0.17 | +0.12 |
| COCF.[Cl-] | 0.25 | -2.17 |

**C[O-].FCc1ccccc1**

| product | barrier (eV) | reaction energy (eV) |
|---|---|---|
| CO.F[CH-]c1ccccc1 | 0.33 | +0.17 |

**C[O-].N#CCF**

| product | barrier (eV) | reaction energy (eV) |
|---|---|---|
| COCC#N.[F-] | 0.34 | -1.07 |